Calculated reactions (gas phase, electronic energies; ±2 kJ/mol)

Reactions of O=C1C2OC(Cl)=NN12
  Clc1nnco1.[C-]#[O+]   barrier 76 kJ/mol  (retro-[2+1] cycloaddition)
  N#CCl.O=C=NC=O   barrier 127 kJ/mol